Calculated reactions, lowest barriers found (gas phase, electronic energies; reactants and products apart; closed-shell steps only; machine-learned potential)

{
 "reactant": "CC(=C=NC#N)[C@@H]1C=C[C@@H]1F",
 "reactions_kcal_mol": [
  {
   "product": "CC(=C=NC#N)/C=C\\C=C\\F",
   "barrier": 31.6,
   "reaction_energy": -10.4,
   "error": 0.8,
   "type": "ring opening"
  },
  {
   "product": "C#N.C/C(C#N)=C1\\C=CC1F",
   "barrier": 64.3,
   "reaction_energy": -12.3,
   "error": 0.8,
   "type": "loss of hydrogen cyanide"
  },
  {
   "product": "N=C=NC1=C([C@@H]2C=C[C@@H]2F)C1",
   "barrier": 82.1,
   "reaction_energy": 27.6,
   "error": 0.8
  }
 ]
}

{
 "reactant": "C[Si@@H]1O[C@H]1F.O=C1OC[SiH2]1",
 "reactions_kcal_mol": [
  {
   "product": "C[Si@]1(OC[SiH2]C=O)O[C@H]1F",
   "barrier": 13.6,
   "reaction_energy": -40.7,
   "error": 0.7
  },
  {
   "product": "C[Si@H]1COC(=O)[SiH2][C@H](F)O1",
   "barrier": 24.1,
   "reaction_energy": -54.3,
   "error": 0.7
  },
  {
   "product": "C[Si@@H]1OCOC(=O)[SiH2][C@@H]1F",
   "barrier": 60.8,
   "reaction_energy": -55.9,
   "error": 2.1
  }
 ]
}

{
 "reactant": "C=C(Br)/C=C(\\O)CP",
 "reactions_kcal_mol": [
  {
   "product": "C/C(Br)=C\\C(=O)CP",
   "barrier": 21.8,
   "reaction_energy": -9.7,
   "error": 0.6,
   "type": "[1,5] hydrogen shift"
  }
 ]
}

{
 "reactant": "O=CC1CC=CS1",
 "reactions_kcal_mol": [
  {
   "product": "S=CC1CC=CO1",
   "barrier": 48.5,
   "reaction_energy": 18.6,
   "error": 0.5,
   "type": "[3,3] sigmatropic shift"
  },
  {
   "product": "O=C1[C@@H]2CC[C@H]1S2",
   "barrier": 64.0,
   "reaction_energy": 3.5,
   "error": 2.1
  },
  {
   "product": "C=CC1OC=CS1",
   "barrier": 67.2,
   "reaction_energy": 19.9,
   "error": 0.5,
   "type": "[3,3] sigmatropic shift"
  },
  {
   "product": "O=CC/C=C\\C=S",
   "barrier": 67.9,
   "reaction_energy": 16.7,
   "error": 2.1
  },
  {
   "product": "O[C@@H]1[C@@H]2C=C[C@H]1S2",
   "barrier": 69.1,
   "reaction_energy": 28.0,
   "error": 0.6
  },
  {
   "product": "O=C/C=C/CC=S",
   "barrier": 70.0,
   "reaction_energy": 17.2,
   "error": 0.5
  },
  {
   "product": "O/C=C1\\CC=CS1",
   "barrier": 70.3,
   "reaction_energy": 7.7,
   "error": 0.5,
   "type": "[1,3] hydrogen shift"
  },
  {
   "product": "O=C=CCCC=S",
   "barrier": 76.4,
   "reaction_energy": 19.8,
   "error": 2.1
  }
 ]
}

{
 "reactant": "C/C=C(\\C)C(N=O)[SiH2]C",
 "reactions_kcal_mol": [
  {
   "product": "C/C=C(C)/C=[N+](\\[O-])[SiH2]C",
   "barrier": 16.3,
   "reaction_energy": -19.8,
   "error": 0.7,
   "type": "[1,2] shift of a group"
  },
  {
   "product": "C[SiH2]C1=NO[C@@H](C)[C@H]1C",
   "barrier": 53.5,
   "reaction_energy": -29.7,
   "error": 0.7
  },
  {
   "product": "C=[SiH2].CC/C(C)=C\\N=O",
   "barrier": 56.3,
   "reaction_energy": 48.0,
   "error": 0.6
  }
 ]
}

{
 "reactant": "CCC(N)(O)CCNN",
 "reactions_kcal_mol": [
  {
   "product": "CCC(=O)CCNN.N",
   "barrier": 44.9,
   "reaction_energy": 9.4,
   "error": 0.6,
   "type": "loss of ammonia"
  },
  {
   "product": "CCC(=N)CCNN.O",
   "barrier": 55.6,
   "reaction_energy": 13.8,
   "error": 0.6,
   "type": "loss of water"
  },
  {
   "product": "C/C=C(/N)CCNN.O",
   "barrier": 61.0,
   "reaction_energy": 19.0,
   "error": 0.6,
   "type": "loss of water"
  },
  {
   "product": "C=CC(N)(O)CC.NN",
   "barrier": 75.7,
   "reaction_energy": 23.9,
   "error": 0.6
  },
  {
   "product": "C/C=C(/O)CCNN.N",
   "barrier": 76.2,
   "reaction_energy": 18.6,
   "error": 0.6,
   "type": "loss of ammonia"
  },
  {
   "product": "CC.NNCCC(N)=O",
   "barrier": 81.3,
   "reaction_energy": 0.7,
   "error": 0.6,
   "type": "loss of ethane"
  },
  {
   "product": "CC.N=C(O)CCNN",
   "barrier": 101.7,
   "reaction_energy": 12.1,
   "error": 0.6,
   "type": "loss of ethane"
  }
 ]
}

{
 "reactant": "CC/C(=N\\C)C(C)=S",
 "reactions_kcal_mol": [
  {
   "product": "C=C1SC1(CC)NC",
   "barrier": 37.2,
   "reaction_energy": 10.5,
   "error": 0.6
  }
 ]
}

{
 "reactant": "C/C(O)=C/C(F)=C\\F",
 "reactions_kcal_mol": [
  {
   "product": "CC(=O)/C=C(/F)CF",
   "barrier": 30.1,
   "reaction_energy": -7.5,
   "error": 0.6,
   "type": "[1,5] hydrogen shift"
  },
  {
   "product": "CC(=O)C=C=CF.F",
   "barrier": 40.0,
   "reaction_energy": 19.8,
   "error": 0.6,
   "type": "loss of hydrogen fluoride"
  },
  {
   "product": "CC(=O)/C=C(\\F)CF",
   "barrier": 56.3,
   "reaction_energy": -7.4,
   "error": 0.6,
   "type": "[1,5] hydrogen shift"
  },
  {
   "product": "C[C@@]1(O)C=C(F)[C@H]1F",
   "barrier": 56.4,
   "reaction_energy": 9.9,
   "error": 0.6,
   "type": "ring closure (ring of 4)"
  },
  {
   "product": "CC(O)=C=C=CF.F",
   "barrier": 87.9,
   "reaction_energy": 37.8,
   "error": 0.6,
   "type": "loss of hydrogen fluoride"
  }
 ]
}

{
 "reactant": "C[C@@H]1C[C@]1(C)N",
 "reactions_kcal_mol": [
  {
   "product": "CC(=N)C(C)C",
   "barrier": 57.9,
   "reaction_energy": -14.0,
   "error": 0.4
  },
  {
   "product": "C=C(C)C(C)N",
   "barrier": 63.8,
   "reaction_energy": -6.0,
   "error": 0.5
  },
  {
   "product": "C=C1CC1C.N",
   "barrier": 77.0,
   "reaction_energy": 28.0,
   "error": 0.4,
   "type": "loss of ammonia"
  },
  {
   "product": "CCCC(C)=N",
   "barrier": 83.3,
   "reaction_energy": -13.5,
   "error": 0.4
  }
 ]
}

{
 "reactant": "CS/N=N/N(CF)SCO",
 "reactions_kcal_mol": [
  {
   "product": "CSN/N=N/CF.OC=S",
   "barrier": 45.2,
   "reaction_energy": 5.5,
   "error": 0.7
  },
  {
   "product": "CSN(CO)/N=[N+](\\[S-])CF",
   "barrier": 47.2,
   "reaction_energy": 14.6,
   "error": 0.7,
   "type": "[1,4] shift of a group"
  }
 ]
}

{
 "reactant": "C=CC(=S)CN",
 "reactions_kcal_mol": [
  {
   "product": "NCC1=CCS1",
   "barrier": 31.8,
   "reaction_energy": 4.1,
   "error": 0.4,
   "type": "ring closure (ring of 4)"
  },
  {
   "product": "C/C=C(/[S-])C=[NH2+]",
   "barrier": 49.4,
   "reaction_energy": 6.5,
   "error": 0.5,
   "type": "[1,4] hydrogen shift"
  },
  {
   "product": "C=C/C(S)=C\\N",
   "barrier": 52.0,
   "reaction_energy": -2.9,
   "error": 0.5,
   "type": "[1,3] hydrogen shift"
  },
  {
   "product": "NC[C@@]12C[C@@H]1S2",
   "barrier": 56.7,
   "reaction_energy": 26.5,
   "error": 0.4
  },
  {
   "product": "C=N.CC=C=S",
   "barrier": 62.7,
   "reaction_energy": 27.9,
   "error": 0.4
  },
  {
   "product": "C=C=C(S)CN",
   "barrier": 64.2,
   "reaction_energy": 16.4,
   "error": 0.5,
   "type": "[1,3] hydrogen shift"
  }
 ]
}

{
 "reactant": "CC(C#CN)C(C)(C)C",
 "reactions_kcal_mol": [
  {
   "product": "C=C(C)C.CC=C=CN",
   "barrier": 61.9,
   "reaction_energy": 21.1,
   "error": 0.7
  },
  {
   "product": "CC(C=C=N)C(C)(C)C",
   "barrier": 74.1,
   "reaction_energy": -10.6,
   "error": 0.7
  },
  {
   "product": "CC(=C=CN)C(C)(C)C",
   "barrier": 83.8,
   "reaction_energy": -3.4,
   "error": 0.6,
   "type": "[1,3] hydrogen shift"
  },
  {
   "product": "C=C(C)C.CCC#CN",
   "barrier": 103.2,
   "reaction_energy": 23.1,
   "error": 0.6
  },
  {
   "product": "C#CN.C=CC(C)(C)C",
   "barrier": 104.5,
   "reaction_energy": 26.9,
   "error": 0.7
  }
 ]
}